Computed activation energies (gas phase, no zero-point energy; relative to separate molecules; closed-shell steps only)

From C1C[C@@H]2N[C@@H]2O1.CO/C(Br)=C/N
  Br.CO/C(=C/N)[C@]12N[C@H]1CCO2   activation energy 58.7 ± 0.9 kcal/mol
  CO[C@@]1(Br)N[C@H]2CCO[C@H]2[C@@H]1N   activation energy 69.1 ± 2.2 kcal/mol